Substituent effects on [R]C1CS1 with methanethiolate, calculated (gas phase, electronic energies; relative to the pair in contact; products in contact; lowest routes found; ±0.6 kcal/mol)

R = isopropenyl: C=C(C)C1CS1.C[S-] → C=CC(=C)C.CS[S-]

barrier, reaction energy (kcal/mol)
silyl: 0, -13
hydroxymethyl: 10, -14
chloromethyl: 13, -8
methoxycarbonyl: 13, -11
2-thienyl: 14, -14
chloro: 15, -11
ethyl: 15, -8
propargyl: 16, -6
H: 16, -8
trimethylsilyl: 17, -8
isopropenyl: 17, -10
isopropyl: 18, -7
tert-butyl: 21, -6